Computed reactions and their energies (gas phase, no zero-point energy; reactants and products apart; machine-learned potential, ±2 kJ/mol)

C#CCC=O.CN

| product | reaction energy (kJ/mol) | kind |
|---|---|---|
| C#CCC(O)NC | -70 | addition |
| C#CC.CNC=O | -78 |  |